Loss of ethane, calculated reaction energy and barrier (electronic energies, gas phase; relative to separate molecules; products apart, ions in contact; closed-shell steps only; from a machine-learned potential)

(reaction energy, barrier; kcal/mol)
CC=C=C(OCC)N(C)Br | CC.CC#CC(=O)N(C)Br | -7.2 ± 0.7 | 62.3 ± 2.1
CCC(/C=C\O)=N/C | CC.CN=C=CC=O | 18.5 ± 0.6 | 68.8 ± 0.6
CCC1([SiH3])C=CCS[SiH2]1 | CC.[SiH3]C1=CC=CS[SiH2]1 | 11.8 ± 0.6 | 73.0 ± 2.1
CC/C(O)=C(/C)C(C)(C)SC | CC.CSC(C)(C)C(C)=C=O | 11.2 ± 0.8 | 89.7 ± 0.8
CCC(C)(N)N(C)S | CC.CC(=N)N(C)S | 8.2 ± 0.6 | 95.8 ± 0.6
CC[C@H](N)[C@H]([SiH3])ON | CC.N=CC([SiH3])ON | 17.2 ± 0.6 | 102.3 ± 0.6
C=NCCCC.CCOCBO | C=[N+]=CCCC.CC.[O-]CBO | 70.9 ± 2.2 | 103.9 ± 2.2
C=CC(C=C)C(C)(C)CC | C=CC(C=C)=C(C)C.CC | 15.6 ± 0.4 | 105.1 ± 0.4